Computed reactions, easiest found (electronic energies, gas phase; products apart; closed-shell steps only; machine-learned potential)

reaction, barrier, reaction energy (kJ/mol)
FC(F)[C@@H]1C[C@@H]1/C=C\c1ccco1>>FC(F)=CC/C=C/Cc1ccco1  261 ± 4  11 ± 4
BCS[C@@H](Br)O[C@@H](C)N>>BCSC(Br)OC=N.C  391 ± 9  71 ± 3
CC(=O)O/C=C\[C@@H]1C[C@@H]1C(N)=O>>CC(=O)O/C=C\[C@@H]1C[C@@H]1C(=N)O  204 ± 4  61 ± 4
CC(=O)O/C=C\[C@@H]1C[C@@H]1C(N)=O>>CC(=O)OC=C=CCCC(N)=O  255 ± 4  35 ± 4
CC(=O)O/C=C\[C@@H]1C[C@@H]1C(N)=O>>CC=O.NC(=O)C1C/C1=C\C=O  304 ± 4  165 ± 4
CC(=O)O/C=C\[C@@H]1C[C@@H]1C(N)=O>>CC(=O)O/C=C\CCC1OC1=N  327 ± 4  144 ± 4